Calculated reactions and barriers (gas phase, electronic energies; relative to separate molecules; from a machine-learned potential, ±0.9 kcal/mol)

C1=C[C:2]#[PH]C1.CB(C(C)C)[SH:1]>>CB(C(C)C)[S:1][CH:2]1C=CCP1
broken S1–H3; formed S1–C2, H3–C2
reaction energy -73.9 kcal/mol, activation energy -1.5 kcal/mol

C1=C[C:2]#[PH]C1.CB(S)C(C)[CH3:1]>>CB(S)[C@H](C)[CH2:1][C@@H:2]1C=CCP1
broken C1–H3; formed C1–C2, H3–C2
reaction energy -75.8 kcal/mol, activation energy 12.3 kcal/mol

C/[N:2]=N/[CH3:1].CC[c:3]1oson(C)[cH:4]1>>CC[C@H:3]1OSON(C)[C@@H:4]1[N:2](C)N=[CH2:1]
broken C1–H5; formed N2–C4, H5–C3
reaction energy -15.1 kcal/mol, activation energy 40.1 kcal/mol

C/[N:1]=N/[CH3:2].CC[c:3]1oson(C)[cH:4]1>>CC[C:3]1([N:1](C)N=[CH2:2])OSON(C)[CH2:4]1
broken C2–H5; formed N1–C3, H5–C4
reaction energy -19.3 kcal/mol, activation energy 40.6 kcal/mol